Ring opening, calculated reaction energy and barrier (gas phase, electronic energies; from a machine-learned potential)

(reaction energy, barrier; kcal/mol)
COC(=O)C1(O)C=CC1>>C=C/C=C(\O)C(=O)OC  -17.6 ± 0.4  42.5 ± 0.4
NC1=C([N+]2(N)[BH2-]C2)CO1>>C=C(C(N)=O)[N+]1(N)[BH2-]C1  -39.7 ± 0.6  22.5 ± 0.6
O=C1C(F)=C2CCC12>>O=C=C(F)C1=CCC1  -9.0 ± 0.6  20.4 ± 0.6
CCC1=C(O)C(C)(CO)C1=O>>CCC(=C=O)/C(O)=C(\C)CO  9.7 ± 0.5  28.9 ± 0.5
O=C1C(F)=NC1Cl>>O=C=C(F)/N=C/Cl  10.5 ± 0.5  33.5 ± 0.5
COC(=O)C1(O)C=CC1>>C=C/C=C(/O)C(=O)OC  -14.5 ± 0.4  23.2 ± 0.4
FC[C@@]12CC[Si@@H]1S2>>FCC1=[S+][SiH-]CC1  19.5 ± 2.1  41.3 ± 2.1
CN=C=C1SC(N)(O)S1>>CN=C=C([S-])SC(=[NH2+])O  4.5 ± 0.6  18.6 ± 0.6
S=C=C1N=NCO1>>C=N/N=C(\[O-])C#[S+]  22.6 ± 0.5  34.1 ± 2.1
C#CC1=CC2(C)CN=C1CN2>>C#CC1=C(N=C)CNC(C)=C1  -51.9 ± 0.8  10.9 ± 0.8